[1,3] hydrogen shift, calculated (gas phase, no zero-point energy; closed-shell steps only)

(barrier, reaction energy; kcal/mol)
COC([O-])(CC=O)CCCl>>COC(O)(/C=C/[O-])CCCl  36.0 ± 0.7  4.9 ± 0.7
COC(C)([O-])Cc1ccc(C#N)cc1>>COC(C)(O)[CH-]c1ccc(C#N)cc1  36.1 ± 1.0  5.6 ± 1.0
CC#CCC([O-])(CN)OC>>C[C-]=C=CC(O)(CN)OC  38.4 ± 0.7  18.6 ± 0.7
C[C@](N)(F)[C@]1(S)CC=N1>>C[C@](N)(F)[C@]1([S-])CC=[NH+]1  38.7 ± 0.6  20.5 ± 0.6
C=C1CCN=C1O>>C=C1CCNC1=O  41.2 ± 0.5  -10.4 ± 0.5
CN1C=C(Cl)O[Si]1(N)C(N)=S>>CN1C=C(Cl)O[Si]1(N)C(=N)S  43.5 ± 0.8  12.4 ± 0.8
CCC(C)([O-])OC>>[CH2-]C(O)(CC)OC  45.4 ± 0.3  32.6 ± 0.3
COC([O-])(CF)CC(N)=O>>COC(O)(/C=C(\N)[O-])CF  45.6 ± 0.7  20.6 ± 0.7
COC(C)([O-])CC(C)C>>[CH2-]C(O)(CC(C)C)OC  46.5 ± 0.4  34.5 ± 0.4
COC(C)([O-])Cc1ccncc1>>[CH2-]C(O)(Cc1ccncc1)OC  47.9 ± 0.8  35.0 ± 0.8
COCCC([O-])(CC(C)=O)OC>>COC[CH-]C(O)(CC(C)=O)OC  48.4 ± 0.5  30.9 ± 0.5
COC(C)([O-])CC1CC1>>[CH2-]C(O)(CC1CC1)OC  49.2 ± 0.4  35.4 ± 0.4
COC(C)([O-])Cc1ccc(C(F)(F)F)cc1>>[CH2-]C(O)(Cc1ccc(C(F)(F)F)cc1)OC  49.4 ± 1.1  35.1 ± 1.1
C=C(C)CC(C)([O-])OC>>C=C(C)CC([CH2-])(O)OC  49.8 ± 0.4  37.1 ± 0.4
COC(C)([O-])CS(C)(=O)=O>>[CH2-]C(O)(CS(C)(=O)=O)OC  50.1 ± 0.7  39.7 ± 0.7
CC=C=C(N)N(C)N>>CC=C=C([NH-])[NH+](C)N  51.7 ± 0.6  32.6 ± 0.6
C[C@]1(N)PO[C@@H]1N>>C[C@]1([NH3+])[P-]O[C@@H]1N  53.4 ± 0.5  48.8 ± 0.5
CCN=C=C(N)N(O)C#N>>CC[N+]#CC(N)N([O-])C#N  54.2 ± 0.7  19.7 ± 0.7
COC(C)([O-])CCCO>>[CH2-]C(O)(CCCO)OC  56.2 ± 0.4  41.0 ± 0.4
C=C1NC=C(CC)N(S)C1C>>CCC1=CN=C(C)C(C)N1S  63.6 ± 0.8  -5.8 ± 0.8
CC(=O)C(CO)SCN>>C/C(O)=C(\CO)SCN  69.0 ± 0.7  5.9 ± 0.6
O=C1C[C@H]2C[C@H](O2)S1>>OC1=C[C@H]2C[C@H](O2)S1  70.5 ± 0.6  19.9 ± 0.6
NC1=CNC[C@H](N)[C@@H]1S>>N=C1CNC[C@H](N)[C@@H]1S  71.9 ± 0.6  -1.2 ± 0.6
CCC(=O)CCCO>>CC/C(O)=C/CCO  74.2 ± 0.3  9.1 ± 0.3
CO/C=C1/CC=C1NOO>>COCC1=CC=C1NOO  80.7 ± 0.7  31.5 ± 0.7